Computed reactant, transition state and product (electronic energies, gas phase; from a machine-learned potential, ±0.5 kcal/mol)

CCCC(S)CN → C=C(S)CCC.N (loss of ammonia)

Reactant (Å):
C -0.334 -0.088 0.941
C -0.016 -1.099 -0.158
C -0.542 -0.681 -1.522
N -0.309 -1.733 -2.508
C 0.323 1.280 0.793
C -0.004 2.186 1.971
S 1.792 -1.388 -0.195
H -1.421 0.039 0.971
H -0.040 -0.519 1.900
H -0.469 -2.055 0.099
H -0.100 0.280 -1.802
H -1.622 -0.537 -1.433
H -0.792 -1.512 -3.368
H 0.677 -1.766 -2.734
H 1.406 1.161 0.715
H -0.005 1.755 -0.133
H 0.448 3.170 1.853
H -1.082 2.322 2.071
H 0.364 1.757 2.904
H 1.731 -2.612 -0.730

Transition state (Å), 66.5 kcal/mol above it:
C -0.304 -0.098 0.891
C 0.139 -0.938 -0.290
C -0.286 -0.420 -1.644
N -0.373 -1.747 -2.373
C 0.263 1.321 0.961
C -0.223 2.080 2.188
S 1.933 -1.213 -0.329
H -1.399 -0.034 0.874
H -0.046 -0.625 1.812
H -0.434 -2.192 -1.312
H 0.369 0.248 -2.209
H -1.293 -0.005 -1.601
H -1.117 -1.857 -3.057
H 0.528 -1.989 -2.773
H 1.354 1.266 0.967
H -0.018 1.869 0.056
H 0.186 3.090 2.228
H -1.311 2.160 2.190
H 0.071 1.563 3.102
H 1.967 -2.521 -0.047

Product (Å), at 9.8 kcal/mol:
C -0.253 0.355 0.831
C -0.020 -0.085 -0.585
C -0.913 0.072 -1.565
N -0.544 -2.898 -3.110
C 0.570 1.578 1.234
C 0.339 1.961 2.688
S 1.575 -0.746 -0.983
H -1.315 0.575 0.949
H -0.024 -0.473 1.511
H -1.312 -2.912 -2.452
H -0.723 -0.259 -2.576
H -1.863 0.544 -1.354
H -0.440 -3.843 -3.458
H 0.287 -2.688 -2.571
H 1.628 1.375 1.064
H 0.304 2.407 0.577
H 0.903 2.855 2.954
H -0.715 2.163 2.878
H 0.649 1.159 3.358
H 1.870 -1.184 0.247

Changing bonds at start, saddle and product (Å; atoms numbered as listed): C2-H10 1.09, 1.72, 3.63; C3-N4 1.46, 1.52, 3.37; N4-H10 2.63, 1.15, 1.01